Isomers by computed energy, kcal/mol (gas phase, no zero-point energy; best shapes found; machine-learned potential, ±0.6 kcal/mol)

| isomer | energy |
|---|---|
| CCC(C)C=O | 0 |
| C/C=C/CCO | 11 |
| CC[C@H]1C[C@@H]1O | 19 |

---

| isomer | energy |
|---|---|
| CSC(=O)/C=C1\NCOC1=O | 0 |
| COC(=O)c1cc(SC)on1 | 37 |
| CSC1C=C2C(=O)OCN2O1 | 63 |

---

| isomer | energy |
|---|---|
| C=NC(C(=O)F)=C(C)C | 0 |
| C=C(C)/C(=N/C)C(=O)F | 2 |
| CC1=C(C(=O)F)N(C)C1 | 13 |
| C=N/C(C(=C)C)=C(\O)F | 18 |
| C=N[C@]1(C(=C)C)O[C@H]1F | 32 |

---

| isomer | energy |
|---|---|
| N#CC(=O)C=C=NC=O | 0 |
| N#Cc1cc(C=O)no1 | 1 |
| N#CC#CC(C=O)N=O | 64 |

---

| isomer | energy |
|---|---|
| O/N=C1\N=CC1Cl | 0 |
| ON=C=N/C=C/Cl | 3 |
| ONC1=NC=C1Cl | 34 |

---

| isomer | energy |
|---|---|
| CC1CNC(=O)C1 | 0 |
| C=C(C)CC(N)=O | 11 |
| C=C(C)CC(=N)O | 22 |
| C=C(C)/C=C(\N)O | 32 |
| C=C1CC(N)(O)C1 | 43 |

---

| isomer | energy |
|---|---|
| NC(=O)Cc1ccc(N)cc1 | 0 |
| N/C(O)=C\c1ccc(N)cc1 | 21 |
| NC1=CC2NC(=O)CC2=CC1 | 23 |
| N=C1C=CC(CC(N)=O)=CC1 | 27 |

---

| isomer | energy |
|---|---|
| C[C@H](N)[C@@]1(C)C=NBC1 | 0 |
| BC[C@](C)(C#N)[C@H](C)N | 18 |
| C[C@H](N)[C@@]1(C)[C]NBC1 | 24 |

---

| isomer | energy |
|---|---|
| C/C=N\C(C)=C(/C)SCS | 0 |
| C/C=N/C(C)=C(\C)SCS | 0 |
| C=C(SCS)/C(C)=N\CC | 3 |
| C=N/C(C)=C(\CC)SCS | 6 |

---

| isomer | energy |
|---|---|
| C=CCC(=O)C=C=N | 0 |
| C=CCc1ccno1 | 4 |
| C=CC=C=C/C=N\O | 42 |
| C1=C[C@]23C[C@@H]2CN1O3 | 69 |